[1,3] shift of a group, calculated (gas phase, no zero-point energy; closed-shell steps only; machine-learned potential)

(barrier, reaction energy; kJ/mol)
C#CCC(=S)OC(F)(F)F → C=C=CC(=S)OC(F)(F)F: 287 ± 9, -20 ± 3
CC(C)C(=C=O)C(C)Cl → C/C=C(/C(C)=O)C(C)Cl: 324 ± 3, -26 ± 3
C#CN1C=C(CC)CS1 → C#C/N=C/C1(CC)CS1: 151 ± 9, -30 ± 3
CC(C)(C)CS(=O)[O-] → C=S([O-])OC(C)(C)C: 348 ± 9, 176 ± 2
COCCS(=O)[O-] → C=S([O-])OCOC: 374 ± 2, 154 ± 2
CC(=S)N(C)C → C/N=C(\C)SC: 274 ± 2, 19 ± 2
CC(=S)CCl → C=C(C)SCl: 233 ± 8, 20 ± 2
C=NSC → CCN=S: 300 ± 9, 58 ± 8
S=CCBr → C=CSBr: 207 ± 9, -1 ± 1
OCC(=S)OC(F)(F)F → O=C(CO)SC(F)(F)F: 256 ± 3, -5 ± 3